Calculated start, saddle point and product (electronic energies, gas phase; ±1.3 kcal/mol)

CC1SCOC1=S → C/C=C1/OCSS1 ([1,3] shift of a group)

13
reactant, positions in Å
C 1.825 -0.355 0.096
C 0.471 0.294 -0.109
S -0.383 -0.364 -1.568
C -1.928 0.159 -0.814
O -1.783 -0.007 0.601
C -0.514 0.075 1.026
S -0.135 -0.012 2.597
H 1.719 -1.437 0.150
H 2.261 -0.000 1.026
H 2.489 -0.104 -0.729
H 0.584 1.375 -0.223
H -2.752 -0.466 -1.139
H -2.138 1.209 -1.015

13
transition state, 60 kcal/mol above the reactant
C 2.054 -0.208 0.689
C 0.797 0.443 0.254
S -0.987 0.159 -2.437
C -2.059 0.174 -1.008
O -1.506 0.831 0.115
C -0.477 0.087 0.660
S -0.848 -1.172 1.699
H 1.864 -1.040 1.360
H 2.695 0.521 1.189
H 2.607 -0.564 -0.183
H 0.857 1.293 -0.413
H -2.307 -0.857 -0.737
H -2.972 0.698 -1.288

13
product, 9 kcal/mol relative to the reactant
C 2.179 -0.129 0.812
C 0.995 0.662 0.361
S -1.917 -1.376 -1.567
C -2.362 0.205 -0.812
O -1.171 0.916 -0.540
C -0.149 0.130 -0.072
S -0.527 -1.599 -0.059
H 2.075 -1.181 0.552
H 2.317 -0.061 1.892
H 3.090 0.244 0.345
H 1.043 1.743 0.396
H -2.914 0.023 0.109
H -2.941 0.791 -1.518

Changing bonds at start, saddle and product (Å; atoms numbered as listed): C2–S3 1.81, 3.24, 4.04; S3–S7 4.19, 4.35, 2.06